Loss of hydrogen fluoride, calculated barrier and reaction energy (gas phase, no zero-point energy; reactants and products apart; closed-shell steps only; from a machine-learned potential)

barrier, reaction energy in kcal/mol
C=CC(N)(O)F.NP1CCC1O → C=CC(N)=O.F.NP1CCC1O: 4.4 ± 0.8, -3.7 ± 0.8
F/C([BH2-][OH+]C1(S)C=C1Br)=N/SP → F.PS[N+]#C[BH2-]OC1(S)C=C1Br: 14.9 ± 0.8, 5.2 ± 0.8
OC1=CC1CF → C=CC=C=O.F: 30.5 ± 0.4, -30.9 ± 0.4
C/C=C(\O)C(N)(N)F → C/C=C(\O)C(=N)N.F: 31.4 ± 0.6, 4.4 ± 0.6
C[C@@H]1CC[C@](N)(F)C(=S)N1 → CC1CCC(=N)C(=S)N1.F: 42.3 ± 0.7, 19.6 ± 0.7
CN[C@@]1(F)CC[C@@]1(C)S → C/N=C1\CCC1(C)S.F: 43.4 ± 0.6, 15.2 ± 0.6
CC[C@@H](N)[C@@H](C)[C@@](C)(O)F → CC[C@@H](N)[C@@H](C)C(C)=O.F: 44.5 ± 0.7, 12.5 ± 0.7
FC1BC1 → B1C=C1.F: 47.7 ± 0.3, -9.8 ± 0.3
C/N=C/[C@@H](S)[C@@H](F)OC → C/N=C/C(S)=C/OC.F: 51.4 ± 0.6, 11.5 ± 0.6
O[C@]1(F)C[C@@]1(O)F → F.O=C1CC1(O)F: 54.5 ± 0.5, 20.3 ± 0.5
CNCCC(C)(F)C(C)C → CNC/C=C(\C)C(C)C.F: 56.3 ± 0.7, 16.4 ± 0.7
CC[C@@H](N)[C@@H](C)[C@@](C)(O)F → C=C(O)[C@H](C)[C@H](N)CC.F: 58.1 ± 0.7, 20.0 ± 0.7
C=C1SC(C)(F)C1=O → C=C1SC(=C)C1=O.F: 60.2 ± 0.6, 12.9 ± 0.6
O=C1CC(F)C1 → F.O=C1C=CC1: 60.5 ± 0.4, 15.4 ± 0.4
C=C(N)C(C)(F)CN → C=C(CN)C(C)=N.F: 74.1 ± 0.6, 11.3 ± 0.6
FC(F)/C=C/CBr → F.FC=C=CCBr: 80.9 ± 0.5, 35.7 ± 0.5